Calculated relative energies of isomers, eV (electronic energies, gas phase; best shapes found; ±0.09 eV)

O=C1C(=O)P2CNSC12  0.00
O=C1CP(=CN=[SH+])=C1[O-]  0.77
O=C1CP(CN=S)C1=O  1.35
O=C1CP2CN=S3OC123  1.62
O=C=C(O)C/P=C/N=S  2.38